Calculated start, saddle point and product (electronic energies, gas phase; ±0.6 kcal/mol)

C=CC(=C)C(=O)CC=S → C=CSCC(=C=O)C=C ([3,3] sigmatropic shift)

Reactant (Å):
C 2.279 0.401 -0.312
C 1.307 0.437 -1.230
C -0.114 0.647 -0.960
C -0.984 0.925 -1.943
C -0.675 0.531 0.425
O -1.476 1.331 0.853
C -0.283 -0.687 1.260
C -1.513 -1.336 1.814
S -1.849 -2.910 1.704
H 2.081 0.511 0.745
H 3.311 0.275 -0.606
H 1.569 0.349 -2.278
H -2.027 1.099 -1.723
H -0.658 0.979 -2.973
H 0.313 -0.318 2.100
H 0.310 -1.402 0.697
H -2.203 -0.656 2.307

Transition state (Å), 28.7 kcal/mol above it:
C 2.356 0.522 -0.704
C 1.198 0.128 -1.251
C -0.135 0.503 -0.801
C -1.276 -0.178 -1.281
C -0.219 1.120 0.468
O -0.145 2.150 1.036
C -0.386 -0.362 1.719
C -1.571 -0.992 1.344
S -1.617 -1.893 -0.079
H 2.389 1.182 0.154
H 3.298 0.197 -1.117
H 1.213 -0.536 -2.108
H -2.240 0.288 -1.144
H -1.152 -0.648 -2.250
H -0.374 0.222 2.631
H 0.552 -0.839 1.454
H -2.502 -0.690 1.809

Product (Å), at 6.2 kcal/mol:
C 2.286 1.109 -1.158
C 1.168 0.400 -1.336
C -0.179 0.747 -0.876
C -1.327 -0.201 -1.071
C -0.400 1.875 -0.225
O -0.590 2.874 0.338
C -0.386 -1.664 2.448
C -1.126 -1.134 1.474
S -1.140 -1.765 -0.159
H 2.294 2.050 -0.620
H 3.227 0.757 -1.551
H 1.216 -0.543 -1.866
H -2.275 0.258 -0.793
H -1.400 -0.500 -2.117
H -0.473 -1.302 3.462
H 0.305 -2.472 2.253
H -1.809 -0.316 1.672

Changing bonds at start, saddle and product (Å; atoms numbered as listed): C5-C7 1.53, 1.95, 4.44; C4-S9 5.36, 2.12, 1.82